Ring closure (ring of 4), calculated (gas phase, no zero-point energy; closed-shell steps only; machine-learned potential)

(barrier, reaction energy; kcal/mol)
O=C=C1SCC=C1O | O=C1C2=C(O)C1CS2 | 68.9 ± 0.7 | 65.0 ± 0.6
C/C=C(/N=C=N)C(C)N | C[C@H]1C(=N)N=C1[C@@H](C)N | 39.7 ± 0.6 | 4.7 ± 0.6
C=C(S)C(=O)C(C)C | CC(C)C1=C(S)CO1 | 53.1 ± 0.6 | 26.5 ± 0.6
C=C=C1N[SiH2]C=C1N | C=C1C2=C(N)C1[SiH2]N2 | 85.7 ± 0.7 | 70.5 ± 0.6
C=CC1=CCC1(C)C | CC1(C)CC2CC=C21 | 57.5 ± 0.3 | 31.8 ± 0.3
C=NC(=S)C(S)Cl | SC(Cl)C1=NCS1 | 25.0 ± 0.5 | -0.3 ± 0.5
O=C=C1C2=CSC1SN2 | O=C1C2=C3NS[C@H]2S[C@H]13 | 41.1 ± 0.9 | 13.4 ± 0.9
C=CC=C(O)O | OC1(O)C=CC1 | 47.4 ± 0.2 | 13.2 ± 0.2
C=NC1=C(C)NCC1 | CC12CN=C1CCN2 | 42.5 ± 0.6 | 19.8 ± 0.6
C/C(=N/C=S)C(C)(C)Cl | CC(C)(Cl)C1(C)N=CS1 | 22.3 ± 0.6 | -1.8 ± 0.7
C=CC(=C)[SiH2]N | N[SiH2]C1=CCC1 | 44.1 ± 0.5 | 9.3 ± 0.4
C=N/C=C(/C)CO | CC1(CO)C=NC1 | 44.9 ± 0.5 | 8.3 ± 0.5